Lowest calculated barriers found (gas phase, electronic energies; products apart; closed-shell steps only)

{"reactant": "C/C=C(\\C)C(C)NCN", "reactions_kcal_mol": [{"product": "C=NC(C)/C(C)=C/C.N", "barrier": 58.3, "reaction_energy": 12.5, "error": 0.6, "type": "loss of ammonia"}, {"product": "C.CC(NCN)C1=CC1", "barrier": 121.8, "reaction_energy": 53.0, "error": 2.1, "type": "loss of methane"}]}